Computed reactions, easiest found (gas phase, no zero-point energy; relative to separate molecules; products in contact; closed-shell steps only; machine-learned potential)

NCC1CS1

| product | barrier (kcal/mol) | reaction energy (kcal/mol) | kind |
|---|---|---|---|
| NC/C=C\S | 56.9 ± 2.0 | +3.6 ± 0.4 |  |
| N/C=C/CS | 59.5 ± 0.4 | -0.7 ± 0.4 |  |
| NC1CCS1 | 59.5 ± 0.4 | -2.5 ± 0.4 |  |
| C=C(S)CN | 60.1 ± 2.0 | +1.3 ± 0.4 |  |
| NCCC=S | 60.2 ± 2.0 | +3.1 ± 0.3 |  |


BrCC1CPO1.N#C/N=N\S

| product | barrier (kcal/mol) | reaction energy (kcal/mol) | kind |
|---|---|---|---|
| BrCC1C[P-]O1.N=C=NN=[SH+] | 32.7 ± 2.2 | +29.2 ± 2.1 | hydrogen transfer between molecules |
| S/N=N\C=N\P1CC(CBr)O1 | 46.7 ± 0.8 | -31.1 ± 0.8 | addition |